Lowest calculated barriers found (gas phase, no zero-point energy; machine-learned potential, ±0.02 eV)

reactant: NCC1=C(O)C=CC1
product: NCC1=CCC=C1O
reaction energy: -0.01 eV
barrier: 1.53 eV

reactant: NCC1=C(O)C=CC1
product: NCC1CC=CC1=O
reaction energy: -0.38 eV
barrier: 2.97 eV

reactant: NCC1=C(O)C=CC1
product: C=C1CC(N)C=C1O
reaction energy: 0.14 eV
barrier: 3.06 eV

reactant: NCC1=C(O)C=CC1
product: OC1=CCCC12CN2
reaction energy: 0.66 eV
barrier: 3.40 eV